Computed reactions, easiest found (electronic energies, gas phase; relative to separate molecules; machine-learned potential)

From C=C/C=C/C#N.S

| product | reaction energy (kcal/mol) | barrier (kcal/mol) |
|---|---|---|
| N#CC/C=C\CS | -14 ± 1 | 36 ± 1 |
| CC(S)/C=C/C#N | -18 ± 1 | 41 ± 2 |
| C=CC(S)CC#N | -15 ± 1 | 48 ± 2 |
| C=C/C=C/C(=N)S | -7 ± 1 | 49 ± 1 |
| C=CC(S)C=C=N | 12 ± 1 | 51 ± 1 |
| N#CC/C=C/CS | -16 ± 1 | 55 ± 1 |